Isomers by computed energy, kJ/mol (gas phase, electronic energies; best shapes found; ±2 kJ/mol)

O=CC(F)N(Br)C(=O)O < O=C1OOCC(F)N1Br < O=C(F)OOC/C=N/Br
0, 253, 290

---

OC1CCCNS1 < OCC1CCNS1 ≈ CCCNSC=O < OSC1CCCN1 < C=NSC(O)CC < O=CCCCNS < C=CCC(O)SN < O/C=C/CC[NH2+][S-]
0, 10, 10, 31, 48, 49, 50, 110

---

CC#CC1(C)NCCCO1 < CC=C=C(C)NCCC=O < C=CCNC(C)(O)C#CC < C=C=C=C(C)OCCCN
0, 12, 60, 99

---

CC(=N)C=C=CBO < CC(N)=C=C=CBO < C=C(N)C#CCBO
0, 41, 44

---

C=C(C)/C(F)=N\C=O < C=C/N=C(/F)C(C)=O < C[C@]12C[C@H](N=C1F)O2
0, 29, 118

---

CCSC1OC(C)=CN1CC < C=C=CN(CC)C(O)SCC < C#CCN(CC)C(O)SCC
0, 110, 124